Calculated barriers for different R in [R]c1c[nH]c(=O)nc1N (gas phase, no zero-point energy; closed-shell steps only; lowest routes found; ±3 kJ/mol)

R = trifluoromethyl: Nc1nc(=O)[nH]cc1C(F)(F)F → N=C=NC(=O)N/C=C/C(F)(F)F

R,barrier / kJ/mol,reaction energy / kJ/mol
chloro,452,135
trifluoromethoxy,460,130
bromo,446,135
fluoro,457,148
trifluoromethyl,448,128